Lowest calculated barriers found (electronic energies, gas phase; reactants and products apart; machine-learned potential)

Reactant: C/N=C1\NCC\C1=C(/C)S
Product: CNC1=C(C(C)=S)CCN1
Reaction energy: -7 ± 1 kcal/mol
Barrier: 2 ± 1 kcal/mol

Reactant: C/N=C1\NCC\C1=C(/C)S
Product: C/N=C1\NCC[C@@]12S[C@@H]2C
Reaction energy: 3 ± 1 kcal/mol
Barrier: 58 ± 2 kcal/mol

* * *

Reactant: C=C1CCOC(=O)C1(C)PC
Product: C=C1CCOC(O)=C1C.C=P
Reaction energy: 41 ± 1 kcal/mol
Barrier: 47 ± 1 kcal/mol

Reactant: C=C1CCOC(=O)C1(C)PC
Product: CP1[C@]2(C)C(=O)OCC[C@]12C
Reaction energy: -5 ± 1 kcal/mol
Barrier: 56 ± 1 kcal/mol

Reactant: C=C1CCOC(=O)C1(C)PC
Product: C=CC(=C)C(C)(PC)C(=O)O
Reaction energy: 9 ± 1 kcal/mol
Barrier: 74 ± 1 kcal/mol

Reactant: C=C1CCOC(=O)C1(C)PC
Product: C=C1CCOP(C)C1(C)C=O
Reaction energy: -1 ± 1 kcal/mol
Barrier: 85 ± 1 kcal/mol

* * *

Reactant: CC(F)C=C=C(O)OCCl
Product: CC(F)/C=C\C(=O)OCCl
Reaction energy: -40 ± 1 kcal/mol
Barrier: 39 ± 1 kcal/mol

Reactant: CC(F)C=C=C(O)OCCl
Product: CC(F)CC#CO.O=CCl
Reaction energy: 11 ± 1 kcal/mol
Barrier: 48 ± 1 kcal/mol

Reactant: CC(F)C=C=C(O)OCCl
Product: CC(F)C=C=C=O.OCCl
Reaction energy: 10 ± 1 kcal/mol
Barrier: 49 ± 1 kcal/mol

Reactant: CC(F)C=C=C(O)OCCl
Product: C=CC=C=C(O)OCCl.F
Reaction energy: 15 ± 1 kcal/mol
Barrier: 64 ± 1 kcal/mol

Reactant: CC(F)C=C=C(O)OCCl
Product: C#CC(O)OCCl.C=CF
Reaction energy: 29 ± 1 kcal/mol
Barrier: 68 ± 1 kcal/mol

Reactant: CC(F)C=C=C(O)OCCl
Product: C[C@@H]1C=C1[C@@](O)(F)OCCl
Reaction energy: 10 ± 1 kcal/mol
Barrier: 69 ± 1 kcal/mol

* * *

Reactant: CCCB(C)CC=S
Product: C=CSB(C)CCC
Reaction energy: -18 ± 1 kcal/mol
Barrier: 9 ± 1 kcal/mol

Reactant: CCCB(C)CC=S
Product: C=CC.CBCC=S
Reaction energy: 33 ± 1 kcal/mol
Barrier: 30 ± 1 kcal/mol

Reactant: CCCB(C)CC=S
Product: CCCB(C)/C=C\S
Reaction energy: 0 ± 1 kcal/mol
Barrier: 45 ± 1 kcal/mol

* * *

Reactant: CC1CCC(=S)C1=S
Product: CC1=C(S)C(=S)CC1
Reaction energy: -12 ± 1 kcal/mol
Barrier: 50 ± 1 kcal/mol

Reactant: CC1CCC(=S)C1=S
Product: C=CCCC(S)=C=S
Reaction energy: 26 ± 1 kcal/mol
Barrier: 58 ± 1 kcal/mol

Reactant: CC1CCC(=S)C1=S
Product: C/C=C/CC(=S)C=S
Reaction energy: 20 ± 1 kcal/mol
Barrier: 71 ± 1 kcal/mol

* * *

Reactant: O=CP(Cl)#[N+][S-].[SiH3]C1=NN1
Product: O=CP(Cl)NSN1N=C1[SiH3]
Reaction energy: -39 ± 2 kcal/mol
Barrier: -2 ± 2 kcal/mol

Reactant: O=CP(Cl)#[N+][S-].[SiH3]C1=NN1
Product: O=CP(Cl)N(S)N1N=C1[SiH3]
Reaction energy: -20 ± 2 kcal/mol
Barrier: 13 ± 2 kcal/mol